Easiest reactions found, calculated (electronic energies, gas phase; relative to separate molecules; machine-learned potential, ±0.8 kcal/mol)

Start: C=CC(=C)OC.CS(=O)CC#N
* C=C(CCN=C=CS(C)=O)OC, reaction energy 5 kcal/mol, barrier 45 kcal/mol  (addition)
* C=CC(C)(OC)O[S+]([CH2-])CC#N, reaction energy 13 kcal/mol, barrier 51 kcal/mol  (addition)
* C=C(OC)C(C)O[S+]([CH2-])CC#N, reaction energy 13 kcal/mol, barrier 64 kcal/mol  (addition)


Start: CBC.N#CC[N+](=O)[O-]
* CB(C)O[NH+]([O-])CC#N, reaction energy -36 kcal/mol, barrier 18 kcal/mol  (addition)